Lowest calculated barriers found (gas phase, no zero-point energy; products apart; closed-shell steps only; ±0.8 kcal/mol)

reaction, barrier, reaction energy (kcal/mol)
N=CC(O)C(=O)C(=O)CO >> N=C=CC(=O)C(=O)CO.O  77.8  +11.9
CP(C)(=O)c1cccc(N)c1 >> C=P(C)(O)c1cccc(N)c1  57.7  +36.6
CP(C)(=O)c1cccc(N)c1 >> CP(C)(=O)C1=CC(=N)CC=C1  82.5  +28.3
CCCC(CC)C(=O)SC >> C=S.CCCC(C=O)CC  123.3  +41.1